Computed reactions, easiest found (gas phase, electronic energies; reactants and products apart; closed-shell steps only; from a machine-learned potential, ±0.6 kcal/mol)

CN(N)[C@H](S)[C@H](N)Br
* C[NH+](N)C([S-])C(N)Br, barrier 29.9 kcal/mol; reaction energy 9.8 kcal/mol
* CNN.NC(Br)C=S, barrier 83.0 kcal/mol; reaction energy 19.9 kcal/mol

CCN(/C=C\F)C(=O)N=O
* CC[N+]1=CC(F)ON=C1[O-], barrier 36.7 kcal/mol; reaction energy -2.6 kcal/mol

C=C[N+](=O)[O-].CP(C)C
* C=CN1OP(C)(C)(C)O1, barrier 17.9 kcal/mol; reaction energy -16.8 kcal/mol
* C=CN=O.CP(C)(C)=O, barrier 31.3 kcal/mol; reaction energy -43.5 kcal/mol

CN[C@H]1C[C@]1(C)N(O)[C@@H](Cl)Br
* C/N=C/C(C)(C)N(O)C(Cl)Br, barrier 60.8 kcal/mol; reaction energy -14.6 kcal/mol
* CN[C@H]1C[C@]1(C)/N=C(/Cl)Br.O, barrier 62.0 kcal/mol; reaction energy -27.8 kcal/mol